Calculated reactions, lowest barriers found (gas phase, no zero-point energy; reactants and products apart; machine-learned potential)

Reactant: BrOC1=C2CC21.O/C=C(/F)CP
Product: O[C@@H]1[C@](F)(CP)[C@]12CC=C2OBr
Reaction energy: -64.1 ± 0.8 kcal/mol
Barrier: 3.9 ± 0.8 kcal/mol

Reactant: BrOC1=C2CC21.O/C=C(/F)CP
Product: O=C[C@@](F)(CP)[C@@H]1CC=C1OBr
Reaction energy: -84.8 ± 0.8 kcal/mol
Barrier: 6.7 ± 0.9 kcal/mol

* * *

Reactant: COC(=O)C(C)(S)CO
Product: CC1(CO)SC1=O.CO
Reaction energy: 37.6 ± 0.6 kcal/mol
Barrier: 48.0 ± 0.6 kcal/mol

Reactant: COC(=O)C(C)(S)CO
Product: CO[C@@]1(O)OC[C@]1(C)S
Reaction energy: 23.1 ± 0.7 kcal/mol
Barrier: 54.6 ± 0.6 kcal/mol

Reactant: COC(=O)C(C)(S)CO
Product: CC1(S)COC1=O.CO
Reaction energy: 27.2 ± 0.6 kcal/mol
Barrier: 60.5 ± 0.6 kcal/mol

Reactant: COC(=O)C(C)(S)CO
Product: C=C(CO)C(=O)OC.S
Reaction energy: 21.2 ± 0.6 kcal/mol
Barrier: 74.4 ± 2.1 kcal/mol

Reactant: COC(=O)C(C)(S)CO
Product: CO.COC(=O)C(C)=S
Reaction energy: 28.7 ± 0.6 kcal/mol
Barrier: 78.1 ± 0.6 kcal/mol

* * *

Reactant: C=NC(=C)OO.CSc1cc(C)no1
Product: CS[C@@]12CN=C(OO)C[C@@H]1C(C)=NO2
Reaction energy: -40.1 ± 1.0 kcal/mol
Barrier: 24.1 ± 1.0 kcal/mol

* * *

Reactant: C=CN(CO)NC(C)N
Product: C=C[N-][NH2+]C(C)N.C=O
Reaction energy: 46.5 ± 0.6 kcal/mol
Barrier: 34.9 ± 0.6 kcal/mol

Reactant: C=CN(CO)NC(C)N
Product: C/C=N/NC(C)N.C=O
Reaction energy: 12.9 ± 0.6 kcal/mol
Barrier: 40.7 ± 0.6 kcal/mol

Reactant: C=CN(CO)NC(C)N
Product: C=CN(CO)[N-]C(C)[NH3+]
Reaction energy: 55.1 ± 0.6 kcal/mol
Barrier: 60.2 ± 0.6 kcal/mol

Reactant: C=CN(CO)NC(C)N
Product: C=CN(N)CO.CC=N
Reaction energy: 20.0 ± 0.6 kcal/mol
Barrier: 68.8 ± 0.6 kcal/mol

Reactant: C=CN(CO)NC(C)N
Product: C=CNNC(C)N.C=O
Reaction energy: 24.0 ± 0.6 kcal/mol
Barrier: 77.3 ± 0.6 kcal/mol

* * *

Reactant: C=C(N)[C@@H](C)[C@@](N)(F)[C@H](C)Br
Product: C=C(N)[C@@H](C)C(=N)[C@H](C)Br.F
Reaction energy: 13.0 ± 0.8 kcal/mol
Barrier: 41.9 ± 0.8 kcal/mol

Reactant: C=C(N)[C@@H](C)[C@@](N)(F)[C@H](C)Br
Product: C/C(N)=C(/C)C(=N)C(C)Br.F
Reaction energy: 11.7 ± 0.8 kcal/mol
Barrier: 51.1 ± 0.8 kcal/mol

Reactant: C=C(N)[C@@H](C)[C@@](N)(F)[C@H](C)Br
Product: Br.C=C[C@](N)(F)[C@H](C)C(=C)N
Reaction energy: 20.3 ± 0.8 kcal/mol
Barrier: 53.0 ± 0.8 kcal/mol

Reactant: C=C(N)[C@@H](C)[C@@](N)(F)[C@H](C)Br
Product: CC(=N)[C@@H](C)[C@@](N)(F)[C@H](C)Br
Reaction energy: -1.6 ± 0.8 kcal/mol
Barrier: 66.1 ± 0.8 kcal/mol

Reactant: C=C(N)[C@@H](C)[C@@](N)(F)[C@H](C)Br
Product: C=C(N)[C@@H](C)[C@@]([NH3+])(F)[C-](C)Br
Reaction energy: 60.1 ± 0.8 kcal/mol
Barrier: 70.1 ± 0.8 kcal/mol

Reactant: C=C(N)[C@@H](C)[C@@](N)(F)[C@H](C)Br
Product: C/C(N)=C(/C)[C@@](N)(F)[C@H](C)Br
Reaction energy: -1.4 ± 0.8 kcal/mol
Barrier: 72.7 ± 0.8 kcal/mol

Reactant: C=C(N)[C@@H](C)[C@@](N)(F)[C@H](C)Br
Product: C=C(N)C(C)C(=N)F.CCBr
Reaction energy: 16.6 ± 0.8 kcal/mol
Barrier: 101.3 ± 0.8 kcal/mol

Reactant: C=C(N)[C@@H](C)[C@@](N)(F)[C@H](C)Br
Product: C=C(N)CC.CC(Br)C(=N)F
Reaction energy: 19.2 ± 0.8 kcal/mol
Barrier: 106.6 ± 0.8 kcal/mol

* * *

Reactant: NC#C[C@@H](F)[C@@H]1CSCC1=S
Product: NC(=C=CF)SC1=CCSC1
Reaction energy: 1.9 ± 0.8 kcal/mol
Barrier: 27.7 ± 0.8 kcal/mol

Reactant: NC#C[C@@H](F)[C@@H]1CSCC1=S
Product: N[C][C@@]12S[C@@]13CSC[C@H]3[C@@H]2F
Reaction energy: 14.2 ± 0.8 kcal/mol
Barrier: 39.2 ± 0.8 kcal/mol

Reactant: NC#C[C@@H](F)[C@@H]1CSCC1=S
Product: N=C=C[C@@H](F)[C@@H]1CSC=C1S
Reaction energy: -11.2 ± 0.8 kcal/mol
Barrier: 44.9 ± 0.8 kcal/mol

Reactant: NC#C[C@@H](F)[C@@H]1CSCC1=S
Product: NC1=C=C(F)[C@@H]2CSC[C@H]2S1
Reaction energy: -7.3 ± 0.8 kcal/mol
Barrier: 49.9 ± 0.8 kcal/mol

Reactant: NC#C[C@@H](F)[C@@H]1CSCC1=S
Product: NC1=CC(F)C2=C(CSC2)S1
Reaction energy: -41.4 ± 0.8 kcal/mol
Barrier: 52.7 ± 0.8 kcal/mol

Reactant: NC#C[C@@H](F)[C@@H]1CSCC1=S
Product: F.NC#C/C=C1/CSCC1=S
Reaction energy: 5.3 ± 0.8 kcal/mol
Barrier: 54.5 ± 0.8 kcal/mol

Reactant: NC#C[C@@H](F)[C@@H]1CSCC1=S
Product: F.N=C=C=CC1CSCC1=S
Reaction energy: 13.8 ± 0.8 kcal/mol
Barrier: 60.1 ± 0.8 kcal/mol

Reactant: NC#C[C@@H](F)[C@@H]1CSCC1=S
Product: C=C(S)[C@@H](C=S)[C@H](F)C#CN
Reaction energy: 22.9 ± 0.8 kcal/mol
Barrier: 62.6 ± 2.1 kcal/mol

Reactant: NC#C[C@@H](F)[C@@H]1CSCC1=S
Product: N=C=C[C@@H](F)[C@@H]1CSCC1=S
Reaction energy: -12.4 ± 0.8 kcal/mol
Barrier: 75.7 ± 0.8 kcal/mol

* * *

Reactant: C=C(OCCC)C(=O)CN
Product: CCCOC1=C([O-])C[NH2+]C1
Reaction energy: 38.7 ± 0.7 kcal/mol
Barrier: 50.8 ± 0.7 kcal/mol

Reactant: C=C(OCCC)C(=O)CN
Product: CCCO[C@@H]1C[C@@H](N)C1=O
Reaction energy: 9.8 ± 0.7 kcal/mol
Barrier: 70.3 ± 0.7 kcal/mol

Reactant: C=C(OCCC)C(=O)CN
Product: C=N.CCCOC(C)=C=O
Reaction energy: 41.6 ± 0.7 kcal/mol
Barrier: 71.4 ± 0.7 kcal/mol

* * *

Reactant: CC1(Cl)CON1
Product: CC1=NOC1.Cl
Reaction energy: 6.3 ± 0.4 kcal/mol
Barrier: 30.5 ± 0.4 kcal/mol

Reactant: CC1(Cl)CON1
Product: CC1(NCl)CO1
Reaction energy: -7.4 ± 0.4 kcal/mol
Barrier: 46.7 ± 0.6 kcal/mol

Reactant: CC1(Cl)CON1
Product: C=C(Cl)CON
Reaction energy: -1.5 ± 0.4 kcal/mol
Barrier: 72.5 ± 0.4 kcal/mol